Computed reactions, easiest found (gas phase, no zero-point energy; products apart; closed-shell steps only; machine-learned potential)

**N/C=C/CNCCCl**
→ C=CCN.N=CCCl: reaction energy 20.1 ± 0.6 kcal/mol; barrier 59.0 ± 0.6 kcal/mol
→ C=CNC/C=C/N.Cl: reaction energy 14.4 ± 0.6 kcal/mol; barrier 61.6 ± 0.6 kcal/mol
→ N/C=C/C[NH2+]C[CH-]Cl: reaction energy 59.5 ± 0.6 kcal/mol; barrier 64.7 ± 0.6 kcal/mol
→ N=CCCNCCCl: reaction energy -1.1 ± 0.6 kcal/mol; barrier 66.0 ± 0.6 kcal/mol
→ N/C=[C-]/C[NH2+]CCCl: reaction energy 68.8 ± 0.6 kcal/mol; barrier 72.9 ± 0.6 kcal/mol
→ C=CC=N.NCCCl: reaction energy 14.3 ± 0.6 kcal/mol; barrier 76.0 ± 0.6 kcal/mol

**C=CCB(C)CC**
→ C=C=C.CBCC: reaction energy 44.7 ± 0.5 kcal/mol; barrier 46.6 ± 0.5 kcal/mol
→ CB1CCC(C)C1: reaction energy -17.8 ± 0.5 kcal/mol; barrier 92.3 ± 0.5 kcal/mol

**C=C(OC[C@H](S)Br)N1C[C@@H]1C**
→ C=CC/N=C(\C)OCC(S)Br: reaction energy -21.4 ± 0.8 kcal/mol; barrier 30.4 ± 0.8 kcal/mol
→ C=CC/N=C(/C)OCC(S)Br: reaction energy -18.5 ± 0.8 kcal/mol; barrier 38.2 ± 0.8 kcal/mol
→ Br.C=C(OCC=S)N1CC1C: reaction energy 18.2 ± 0.8 kcal/mol; barrier 39.5 ± 0.8 kcal/mol
→ C=C(S)Br.CC(=O)N1CC1C: reaction energy -5.2 ± 0.8 kcal/mol; barrier 45.1 ± 0.8 kcal/mol
→ C=C=N[C@@H](C)COC[C@H](S)Br: reaction energy -5.1 ± 0.8 kcal/mol; barrier 58.5 ± 2.1 kcal/mol

**CON1[C@H]2CNS[C@@H]21**
→ CO[N+]1=CSNC[CH-]1: reaction energy -39.3 ± 0.6 kcal/mol; barrier 4.5 ± 0.6 kcal/mol